Loss of acetylene, calculated reaction energy and barrier (gas phase, electronic energies; products apart; closed-shell steps only; machine-learned potential, ±0.6 kcal/mol)

reaction energy, barrier in kcal/mol
C=CSC1=C(NPC)C(C)O1 → C#C.CPN[C@@H]1C(=S)O[C@@H]1C: 19.9, 55.1
C#CC(S)(CC)NN → C#C.CCC(=S)NN: 3.2, 59.6
C=CC(N=C)N=C=N → C#C.C=N/C=N/C=N: 39.9, 74.5
C#CC1(C)CCOSC1 → C#C.C=C1CCOSC1: 27.1, 101.7
C=Cc1cc(C(=O)O)on1 → C#C.[O-]/C(O)=C1/C=C=[NH+]O1: 84.2, 106.8